Computed barriers for different R in [R]CC(=O)O with methanol (addition) (gas phase, electronic energies; relative to separate molecules; lowest routes found; from a machine-learned potential)

R = dimethylamino: CN(C)CC(=O)O.CO → COC(O)(O)CN(C)C

barrier, reaction energy (kJ/mol)
R = trifluoromethoxy, 151 ± 3, -19 ± 3
R = fluoro, 152 ± 2, -18 ± 2
R = fluoromethyl, 154 ± 2, -12 ± 2
R = oxiranyl, 154 ± 2, -17 ± 2
R = H, 156 ± 1, +1 ± 1
R = dimethylamino, 170 ± 3, -12 ± 3
R = silyl, 171 ± 2, +5 ± 2
R = ethyl, 171 ± 2, +3 ± 1
R = propargyl, 176 ± 2, -1 ± 2